Computed activation energies (electronic energies, gas phase; relative to separate molecules; closed-shell steps only)

CCO[CH:1]1C(C)=N[O:4][CH2:3][O:2]1 → CCO/[CH:1]=C(\C)N=[O:4].[O:2]=[CH2:3] (retro-[4+2] cycloaddition): broken C1–O2, C3–O4; activation energy 46 ± 1 kcal/mol

CC1=[N:7][O:6][CH2:5][O:4][CH:3]1[O:2][CH2:1]C → CC([CH:3]=[O:4])=[NH:7].C[CH:1]=[O:2].[CH2:5]=[O:6] (fragmentation): broken C1–H8, O2–C3, O4–C5, O6–N7; formed N7–H8; activation energy 70 ± 1 kcal/mol

CCOC1OCO[N:1]=C1[CH3:2] → CCOC1OCO[NH:1]C1=[CH2:2] ([1,3] hydrogen shift): broken C2–H3; formed N1–H3; activation energy 73 ± 1 kcal/mol

CCO[CH:1]1O[CH2:2][O:3]N=C1C → CCO/[C:1](O[CH3:2])=C(\C)N=[O:3] (rearrangement): broken C1–H4, C2–O3; formed C2–H4; activation energy 103 ± 1 kcal/mol

NC[C@:1]12[CH2:2][C@@:3]1(N)[NH:4]2 → NC[C:1](=[CH2:2])[C:3](N)=[NH:4] (rearrangement): broken C1–N4, C2–C3; activation energy 29 ± 1 kcal/mol

NC(=O)[C:1](C(Cl)[PH2:3])=[C:2]=C=S → NC(=O)[C@:1]1([CH:2]=C=S)[C@@H](Cl)[PH:3]1 (rearrangement): broken P3–H4; formed C1–P3, C2–H4; activation energy 31 ± 2 kcal/mol

O=C(C(C(P)Cl)=[C:2]=C=S)[NH2:1] → [O-]C(/C(C(P)Cl)=[CH:2]/C#[S+])=[NH:1] ([1,4] hydrogen shift): broken N1–H3; formed C2–H3; activation energy 46 ± 1 kcal/mol

NC(=O)C(=C=C=S)[CH:1]([PH2:2])[Cl:3] → NC(=O)C(=C=C=S)[CH:1]=[PH2:2][Cl:3] ([1,2] shift of a group): broken C1–Cl3; formed P2–Cl3; activation energy 47 ± 2 kcal/mol

PC(Cl)C(=C=C=S)C([NH2:1])=[O:2] → PC(Cl)C(=C=C=S)C(=[NH:1])[OH:2] ([1,3] hydrogen shift): broken N1–H3; formed O2–H3; activation energy 50 ± 1 kcal/mol

NC(=O)C(=C=C=S)[CH:1]([PH2:2])[Cl:3] → NC(=O)C(=C=C=S)[CH:1]=[PH:2].[ClH:3] (loss of hydrogen chloride): broken C1–Cl3, P2–H4; formed Cl3–H4; activation energy 51 ± 2 kcal/mol

C/C([NH2:1])=[C:2](\S)Br.CNO[C:3](N)=[S:4] → CNO[C@:3](N)([C@:2](S)(Br)C(C)=[NH:1])[SH:4] (addition): broken N1–H5; formed C2–C3, H5–S4; activation energy 34 ± 1 kcal/mol